Loss of formic acid, calculated (gas phase, electronic energies; products apart; closed-shell steps only)

(reaction energy, barrier; kcal/mol)
CC[C@@H](S)[C@@H](S)OC=O | CCC(S)C=S.O=CO | 13.7 ± 0.6 | 27.0 ± 0.6
OC(O)SCBr | O=CO.SCBr | -0.5 ± 0.4 | 35.9 ± 0.4
OC(O)C1NO1 | N=CO.O=CO | -53.8 ± 0.4 | 39.2 ± 2.0
CNCOC(O)OC(C)=O | CNCOC(C)=O.O=CO | -3.7 ± 0.7 | 47.6 ± 0.7
CC[C@@H](S)[C@@H](S)OC=O | CC/C(S)=C\S.O=CO | 13.6 ± 0.6 | 48.8 ± 0.6
C=C(/C=C\C)C(O)O | C=C=CCC.O=CO | 12.8 ± 0.3 | 52.9 ± 0.3
O=C(O)N(CF)CBr | F/C=N\CBr.O=CO | 30.7 ± 0.6 | 106.3 ± 0.6